Partners for COC(=O)C=N: lowest computed barriers found (gas phase, no zero-point energy; relative to the pair in contact; products in contact; closed-shell steps only; machine-learned potential, ±0.02 eV)

| partner | products | barrier (eV) | reaction energy (eV) |
|---|---|---|---|
| chloride | C#N.CO[C-]=O.Cl | 2.37 | 1.86 |
| acetylium | C/[O+]=C(/C=N)OC(C)=O | 0.02 | -0.01 |
| bromide | CBr.N=CC(=O)[O-] | 2.60 | 0.30 |
| fluoride | COC([O-])(F)C=N | 0.04 | -0.61 |
| methoxymethyl cation | C=O.CO/C(C=N)=[O+]\C | 2.24 | 0.06 |